Computed activation energies (gas phase, electronic energies; closed-shell steps only; ±0.4 kcal/mol)

From O=CC(F)CF
  C=CF.O=CF   Ea = 62.9 kcal/mol
  C=C(F)C=O.F   Ea = 64.0 kcal/mol  (loss of hydrogen fluoride)
  F.O=C/C=C/F   Ea = 68.8 kcal/mol  (loss of hydrogen fluoride)
  O/C=C(/F)CF   Ea = 70.4 kcal/mol  ([1,3] hydrogen shift)
  O=C(F)CCF   Ea = 81.2 kcal/mol
  F.O=C=CCF   Ea = 82.1 kcal/mol  (loss of hydrogen fluoride)